[1,2] hydrogen shift: 12 computed examples (gas phase, no zero-point energy; closed-shell steps only)

(reaction energy, barrier; kJ/mol)
Clc1cnc[c-]1[SH+]C1=CSC1 → ClC1=CN=CC1SC1=CSC1: -135 ± 3, 134 ± 3
C[SiH](C=C1CC1)N=O → C/[Si](C=C1CC1)=[NH+]/[O-]: 15 ± 9, 168 ± 9
O=NPC1(Cl)CO1 → [O-]/[NH+]=P/C1(Cl)CO1: -51 ± 9, 170 ± 9
C/C=C/C(C#CO)NP → C/C=C/C(=C\[C]O)NP: 18 ± 3, 232 ± 3
C=C1CNN=C1CCl → C=C1CN=[NH+][C-]1CCl: 83 ± 2, 268 ± 2
C=N/C=C1/CCON1C → C=N[C]C1CCON1C: 127 ± 3, 272 ± 3
CCCCSC1(C)CO1 → CCCCSC1(C)[CH-][OH+]1: 264 ± 3, 299 ± 3
CCCN=C(C)C → CC/C=[NH+]/[C-](C)C: 145 ± 2, 303 ± 2
CCC(F)OC#CN → CCC(F)O[C]C=N: 65 ± 2, 305 ± 2
CC(=O)OCCN(C)C → [CH2-][NH+](C)CCOC(C)=O: 234 ± 3, 342 ± 3
CC(C)(C)/C=N/C=C\F → CC(C)(C)/C=[NH+]/[C-]=C\F: 198 ± 3, 358 ± 3
CO/C([O-])=N\COC(C)=O → [CH2-][OH+]/C([O-])=N\COC(C)=O: 303 ± 3, 365 ± 3